Loss of chloromethane, calculated reaction energy (gas phase, electronic energies; products apart; closed-shell steps only; ±2 kJ/mol)

reaction energy in kJ/mol
CCCC(=O)C(S)CCl | CCCC(=O)C=S.CCl | 113
C/C=C(\Cl)SC | CC=C=S.CCl | 100
CC(N)(N)CCl | CC(=N)N.CCl | 47
COC(Cl)(C=O)C=O | CCl.O=CC(=O)C=O | 45